Reactions found by calculation (gas phase, electronic energies; products apart)

C/C(Cl)=[C:1]1\[C@H:2](ON)[C@:3]1(C)[Br:4]>>CC(Cl)=[C:1]=[C:3](C)[CH:2](ON)[Br:4]
broken C1–C2, C3–Br4; formed C2–Br4
activation energy 161 ± 3 kJ/mol; ΔE = -24 ± 3 kJ/mol

C[C@@:3]1(Br)/C(=C(\Cl)[CH3:1])[C@@H:2]1ON>>C/[C:3](Br)=C(/C(Cl)=[CH2:1])[CH2:2]ON
broken C1–H4, C2–C3; formed C2–H4
activation energy 235 ± 9 kJ/mol; ΔE = -55 ± 3 kJ/mol

C/C(Cl)=C1\[C@H](ON)[C@:1]1([CH3:2])[Br:3]>>C/C(Cl)=C1\C(ON)[C:1]1=[CH2:2].[BrH:3]
broken C1–Br3, C2–H4; formed Br3–H4
activation energy 243 ± 9 kJ/mol; ΔE = 122 ± 3 kJ/mol

C/C(Cl)=C1/[C@@](C)(Br)[C@H:1]1O[NH2:2]>>C/C(Cl)=C1/C(C)(Br)[C-:1]1O[NH3+:2]
broken C1–H3; formed N2–H3
activation energy 267 ± 3 kJ/mol; ΔE = 258 ± 3 kJ/mol